Calculated reaction energies (electronic energies, gas phase; reactants and products apart; closed-shell steps only; from a machine-learned potential)

# C=C1NCNC(=S)O1
  C=C1NCN=C(S)O1   reaction energy 6.0 ± 0.6 kcal/mol  ([1,3] hydrogen shift)
  C=[NH+]C(=C)[O-].N=C=S   reaction energy 36.5 ± 0.6 kcal/mol  (retro-[4+2] cycloaddition)
  CC(=O)NCN=C=S   reaction energy -23.2 ± 0.6 kcal/mol
  O=C1CC(=S)NCN1   reaction energy -29.4 ± 0.6 kcal/mol  ([1,3] shift of a group)
  C=NC(=S)OC(C)=N   reaction energy 10.5 ± 0.6 kcal/mol
  C=C(O)NCN=C=S   reaction energy 2.2 ± 0.6 kcal/mol
# CC(C)OC(N)(O)CN
  CC(C)OC(=O)CN.N   reaction energy -3.5 ± 0.6 kcal/mol  (loss of ammonia)
  CC(C)O.NCC(N)=O   reaction energy -1.2 ± 0.6 kcal/mol
  CC(C)O.N=C(O)CN   reaction energy 10.9 ± 0.6 kcal/mol
  CC(C)OC(=N)CN.O   reaction energy 7.7 ± 0.6 kcal/mol  (loss of water)
  CC(C)=O.N=C(O)CN.[H][H]   reaction energy 31.3 ± 0.6 kcal/mol
  C=CC.NCC(N)(O)O   reaction energy 16.1 ± 0.6 kcal/mol  (loss of propene)
  CC(C)O/C(O)=C/N.N   reaction energy 21.2 ± 0.6 kcal/mol  (loss of ammonia)
# CO[C@@H](C)O[C@H](N)N=N
  COC(C)O[CH-][NH3+].N#N   reaction energy 7.5 ± 0.6 kcal/mol  (loss of nitrogen)
  COC(C)O.N=CN=N   reaction energy 12.7 ± 0.6 kcal/mol
  C=COC.N=NC(N)O   reaction energy 17.2 ± 0.6 kcal/mol
# C[C@@H]1C(=S)CO[C@H]1O
  C/C=C(/S)COC=O   reaction energy 0.5 ± 0.6 kcal/mol
  CC(C=O)C(=S)CO   reaction energy 8.6 ± 0.6 kcal/mol
  CC1=C(S)COC1O   reaction energy 1.2 ± 0.6 kcal/mol
  C/C(=C\O)C(=S)CO   reaction energy 10.7 ± 0.6 kcal/mol
  C[C@@H]1C(S)=CO[C@H]1O   reaction energy 1.3 ± 0.6 kcal/mol  ([1,3] hydrogen shift)
  C[C@H]1[C@H]2OC[C@]1(S)O2   reaction energy 24.9 ± 0.6 kcal/mol
  C=C(S)C(C)C(=O)O   reaction energy -14.1 ± 0.6 kcal/mol
  CC(CO)C(=S)C=O   reaction energy 9.9 ± 0.6 kcal/mol
# C=C1/C(=C\C)N1OC
  C=C1N=C1CC.C=O   reaction energy -28.6 ± 0.6 kcal/mol  (loss of formaldehyde)
  C/C=C1N=C/1C.C=O   reaction energy -28.9 ± 0.6 kcal/mol  (loss of formaldehyde)
# C=C1C=CN=C(Br)C1(C)SC
  C=S.Cc1ccnc(Br)c1C   reaction energy -4.9 ± 0.8 kcal/mol
  C=C1C(C)=C(Br)N=CC1SC   reaction energy -2.0 ± 0.8 kcal/mol  ([1,5] shift of a group)
  C=C1C=CNC(Br)=C1C.C=S   reaction energy 17.2 ± 0.8 kcal/mol
  C=C1CC=N[C@@]2(Br)C[C@@]12SC   reaction energy 15.1 ± 0.8 kcal/mol
  CS[C@@]1(C)C2=CC=N[C@]1(Br)C2   reaction energy 64.9 ± 0.8 kcal/mol  (ring closure (ring of 4))
  CS[C@@]1(C)C2=C[C@H](C2)N=C1Br   reaction energy 58.4 ± 0.8 kcal/mol  (ring closure (ring of 4))
# NCP.S=C=NC1CN1
  NCPN(C=S)C1CN1   reaction energy -19.6 ± 0.6 kcal/mol  (addition)
  NCPS/C=N/C1CN1   reaction energy -18.1 ± 0.7 kcal/mol  (addition)
  NCPS/C=N\C1CN1   reaction energy -19.1 ± 0.7 kcal/mol  (addition)
# CC(C=O)CC/C=N/O
  C/C=C\O.C=C/C=N/O   reaction energy 29.0 ± 0.6 kcal/mol
  CC(C=O)CCC#N.O   reaction energy -34.0 ± 0.6 kcal/mol  (loss of water)
  CC(C=O)C/C=C/NO   reaction energy 13.7 ± 0.6 kcal/mol  ([1,3] hydrogen shift)
  CC(C=O)CCCN=O   reaction energy 16.1 ± 0.6 kcal/mol  ([1,3] hydrogen shift)
  C/C=C/C/C=N/O.C=O   reaction energy 30.1 ± 0.6 kcal/mol  (loss of formaldehyde)
# CC/C(=C/O)N(C)OC
  CC/C(C=O)=N\C.CO   reaction energy -24.9 ± 0.6 kcal/mol  (loss of methanol)
  C=O.CC/C(CO)=N\C   reaction energy -22.2 ± 0.7 kcal/mol  (loss of formaldehyde)
  C=O.CC/C(CO)=N/C   reaction energy -16.3 ± 0.6 kcal/mol  (loss of formaldehyde)
# CCCC1CC(=O)C1
  C=C=O.C=CCCC   reaction energy 25.6 ± 0.3 kcal/mol  (retro-[2+2] cycloaddition)
  CCC[C@@H]1C[C@@H]1C=O   reaction energy 6.3 ± 0.3 kcal/mol
  CCC[C@@H]1C[C@H]1C=O   reaction energy 5.5 ± 0.3 kcal/mol
# CC1(C(=O)O)BC1
  CC1(C(O)=[OH+])[BH-]=C1   reaction energy 26.8 ± 0.5 kcal/mol  ([1,4] hydrogen shift)
# NC1=NC=NOC1
  C=C(N)/N=C\N=O   reaction energy 39.7 ± 2.1 kcal/mol  (ring opening)
  N=C1CON=CN1   reaction energy 1.9 ± 0.5 kcal/mol  ([1,3] hydrogen shift)
  NC1=CONC=N1   reaction energy 22.5 ± 0.5 kcal/mol  ([1,5] hydrogen shift)
  N=C1N=C(N)CO1   reaction energy -40.9 ± 0.5 kcal/mol
  NC1=N[C]NOC1   reaction energy 40.2 ± 0.5 kcal/mol  ([1,2] hydrogen shift)
  N=C1CONC=N1   reaction energy 11.2 ± 0.5 kcal/mol  ([1,5] hydrogen shift)